Easiest reactions found, calculated (electronic energies, gas phase; products apart; closed-shell steps only)

reactant: C=C(CCl)C(F)(C#CBr)CC
product: C=C.C=C(CCl)C(F)=C=CBr
barrier: 237 ± 3 kJ/mol
reaction energy: 80 ± 3 kJ/mol

reactant: C=C(CCl)C(F)(C#CBr)CC
product: C=C(CCl)C(=C=C(F)Br)CC
barrier: 240 ± 3 kJ/mol
reaction energy: -27 ± 3 kJ/mol

reactant: C=C(CCl)C(F)(C#CBr)CC
product: C#CCCl.CCC(F)=C=CBr
barrier: 290 ± 3 kJ/mol
reaction energy: 142 ± 3 kJ/mol

reactant: C=C(CCl)C(F)(C#CBr)CC
product: F[C@]1(C#CBr)CCC[C@@H]1CCl
barrier: 413 ± 3 kJ/mol
reaction energy: -79 ± 3 kJ/mol

reactant: CC(=O)C(N)(O)F
product: CC(=O)C(N)=O.F
barrier: 118 ± 2 kJ/mol
reaction energy: -11 ± 2 kJ/mol

reactant: CC(=O)C(N)(O)F
product: CC(=O)C(=O)F.N
barrier: 156 ± 2 kJ/mol
reaction energy: 50 ± 2 kJ/mol

reactant: CC(=O)C(N)(O)F
product: C[C@]1(O)O[C@@]1(N)F
barrier: 172 ± 2 kJ/mol
reaction energy: 88 ± 2 kJ/mol

reactant: CC(=O)C(N)(O)F
product: CC(=O)C(=N)F.O
barrier: 264 ± 2 kJ/mol
reaction energy: 78 ± 2 kJ/mol

reactant: CC1(C)CN=C1S
product: CC1(C)CNC1=S
barrier: 146 ± 2 kJ/mol
reaction energy: -59 ± 2 kJ/mol

reactant: CC1(C)CN=C1S
product: C=NC(S)=C(C)C
barrier: 164 ± 2 kJ/mol
reaction energy: 5 ± 2 kJ/mol

reactant: CC1(C)CN=C1S
product: CC(C)CN=C=S
barrier: 273 ± 2 kJ/mol
reaction energy: -95 ± 2 kJ/mol

reactant: CC1(C)CN=C1S
product: CC1(C)[CH-][NH+]=C1S
barrier: 346 ± 2 kJ/mol
reaction energy: 173 ± 2 kJ/mol

reactant: C=COC(=N)OC(C)C
product: C=CC.C=COC(N)=O
barrier: 190 ± 3 kJ/mol
reaction energy: -8 ± 3 kJ/mol

reactant: C=COC(=N)OC(C)C
product: CC(C)OC#N.CC=O
barrier: 194 ± 3 kJ/mol
reaction energy: 50 ± 3 kJ/mol

reactant: C=COC(=N)OC(C)C
product: C=COC(=O)NC(C)C
barrier: 240 ± 3 kJ/mol
reaction energy: -99 ± 3 kJ/mol

reactant: C=COC(=N)OC(C)C
product: C=CC.C=COC(=N)O
barrier: 273 ± 3 kJ/mol
reaction energy: 71 ± 3 kJ/mol

reactant: C=COC(=N)OC(C)C
product: CC(C)OC(=N)CC=O
barrier: 276 ± 3 kJ/mol
reaction energy: -48 ± 3 kJ/mol

reactant: C=COC(=N)OC(C)C
product: C=CO.CC(C)OC#N
barrier: 291 ± 3 kJ/mol
reaction energy: 89 ± 3 kJ/mol

reactant: C=COC(=N)OC(C)C
product: C=COC#N.CC(C)O
barrier: 305 ± 3 kJ/mol
reaction energy: 117 ± 3 kJ/mol

reactant: CCC1=CC(N)(F)N1
product: CCC(=N)/C=C(/N)F
barrier: 93 ± 2 kJ/mol
reaction energy: -63 ± 2 kJ/mol

reactant: CCC1=CC(N)(F)N1
product: CCC1=CC(=N)N1.F
barrier: 171 ± 3 kJ/mol
reaction energy: 45 ± 2 kJ/mol

reactant: CCC1=CC(N)(F)N1
product: C=C(CC)NC(=N)F
barrier: 245 ± 2 kJ/mol
reaction energy: -90 ± 2 kJ/mol

reactant: CCC1=CC(N)(F)N1
product: CCC(=N)CC(=N)F
barrier: 259 ± 2 kJ/mol
reaction energy: -90 ± 2 kJ/mol

reactant: CC(S)N1COC1=O
product: C=NC(C)S.O=C=O
barrier: 153 ± 2 kJ/mol
reaction energy: -44 ± 2 kJ/mol

reactant: CC(S)N1COC1=O
product: CC([S-])[NH+]1COC1=O
barrier: 188 ± 2 kJ/mol
reaction energy: 153 ± 2 kJ/mol

reactant: CC(S)N1COC1=O
product: C=O.CC(S)N=C=O
barrier: 188 ± 2 kJ/mol
reaction energy: 63 ± 2 kJ/mol

reactant: CC(S)N1COC1=O
product: CC=S.O=C1NCO1
barrier: 194 ± 2 kJ/mol
reaction energy: 85 ± 2 kJ/mol

reactant: CC(S)N1COC1=O
product: CC=S.O=C=NCO
barrier: 218 ± 2 kJ/mol
reaction energy: 67 ± 2 kJ/mol

reactant: CC(S)N1COC1=O
product: C.O=C1OCN1C=S
barrier: 369 ± 9 kJ/mol
reaction energy: 41 ± 2 kJ/mol